Isomers, calculated energies in kcal/mol (gas phase, electronic energies; best shapes found; machine-learned potential, ±0.6 kcal/mol)

isomer,energy
C[C@H]1C(=O)CCC[C@H]1O,0
CCC(=O)CCCC=O,10
C/C=C1/CCCC(O)O1,14
CCC(=O)CC/C=C\O,15
C/C=C(/CCC)OC=O,15
CCC(=O)CC/C=C/O,20
C/C=C(\O)CCCC=O,22
C/C=C(\O)CC/C=C\O,31

---

isomer,energy
BrC1=CCOC=C1,0
C/C=C(/Br)C=C=O,1
C=C/C(Br)=C\C=O,2
O=CC1CC=C1Br,12
C=C=C(Br)/C=C\O,22
C=CC(Br)=C=CO,25
O/C=C\C1(Br)C=C1,40

---

isomer,energy
CCC(C)(F)SCC=O,0
CCC(C)(F)OCC=S,10
CC[C@](C)(F)S[C@H]1CO1,22

---

isomer,energy
CC1(C=O)CN=CC1=O,0
C=N/C=C1/OC(=O)C1C,16
C/N=C\C(=O)C(C)=C=O,18
C=N/C=C(\O)C(C)=C=O,23
CN=C1C(=O)C(C)C1=O,23
C=N[C@@H]1C(=O)[C@@H](C)C1=O,25
C[N+]#CC(=O)/C(C)=C/[O-],40
CN=C=C(O)C(C)=C=O,45

---

isomer,energy
N=C[C@@H]1CCC[C@@H](O)[C@@]1(N)F,0
CC[C@H]1OC/C(=C/N)[C@]1(N)F,15
C=C(C=N)[C@](N)(F)[C@H](O)CC,20

---

isomer,energy
C=C(CF)C([SiH2]F)C(C)=N,0
C=C(CF)C(F)([SiH3])C(C)=N,52
C=C(N)C(F)([SiH3])C(=C)CF,59
CC(=N)[C@]1(F)[SiH2][C@]1(C)CF,60

---

isomer,energy
O=C1C(O)=CNC1(O)Cl,0
O=C1CNC(O)(Cl)C1=O,1
NCC(=O)C(=O)C(=O)Cl,6
O=C1[C@@](O)(Cl)N2C[C@@]12O,36

---

isomer,energy
O=C(O)/C=C1/CC=CN1,0
O=C(O)CC1=NC=CC1,5
OC(O)=CC1=NC=CC1,13
OC(O)=CC1=CCC=N1,19

---

isomer,energy
C=C[C@H](C)[C@@]1(F)CNC1=O,0
C[C@H]1[C@H](C)[C@@]2(F)CN1C2=O,12
C=C[C@H](C)[C@@]1(F)CN1C=O,18
C[C@H]1[C@H](C)OC2=NC[C@@]21F,23

---

isomer,energy
C=CCCC(=O)Cl,0
Cl[C@]12CCC[C@H]1O2,11
C=C(Cl)O/C=C/C,27
C=CCOC(=C)Cl,30
C=C(Cl)OC1CC1,35
C[C@]1(Cl)O[C@@H]2C[C@@H]21,36